Computed activation energies (gas phase, no zero-point energy; relative to separate molecules)

reaction, barrier (kcal/mol)
C=N/C(O)=N\C.N=CC1(S)NO1>>CN1C(O)=NCN[C@@H]1[C@@]1(S)NO1,28 ± 1
C=N/C(O)=N\C.N=CC1(S)NO1>>CN1C(O)=NCN[C@@H]1[C@]1(S)NO1,30 ± 1
C1=CCPC1.O=NSC1=NC1>>O=NSC1CN1P1CC=CC1,39 ± 2